Calculated relative energies of isomers, kJ/mol (gas phase, no zero-point energy; best shapes found; ±2 kJ/mol)

CC#C/C(Br)=N\O  0
CC=C=C(Br)N=O  59
C#C/C(Br)=N\OC  64
O/N=C(/Br)C1=CC1  89
CC(Br)C#CN=O  108
C=CC1=C(Br)N1O  151